Computed reactions, easiest found (electronic energies, gas phase; relative to separate molecules; products apart, ions in contact; closed-shell steps only)

CO/C(C)=C/C(=O)F
- C=C(/C=C(\O)F)OC: activation energy 172 ± 2 kJ/mol, ΔE = 93 ± 2 kJ/mol
- COC1(C)C=C(F)O1: activation energy 196 ± 2 kJ/mol, ΔE = 169 ± 2 kJ/mol
- C=C(C=C=O)OC.F: activation energy 233 ± 2 kJ/mol, ΔE = 146 ± 2 kJ/mol
- COC(C)=C=C(O)F: activation energy 323 ± 2 kJ/mol, ΔE = 184 ± 2 kJ/mol

---

CO[C@H]1CNSC[C@H]1C
- COC1C[NH+]([S-])CC1C: activation energy 267 ± 9 kJ/mol, ΔE = 63 ± 3 kJ/mol
- CO[C-]1C[NH2+]SCC1C: activation energy 351 ± 3 kJ/mol, ΔE = 345 ± 3 kJ/mol
- COC1(C)CCNSC1: activation energy 388 ± 3 kJ/mol, ΔE = 7 ± 3 kJ/mol

---

N=C1ON=CC1(F)F
- N#CC(F)(F)/C=N\O: activation energy 294 ± 2 kJ/mol, ΔE = 33 ± 2 kJ/mol
- N=C=C(F)F.N=C=O: activation energy 308 ± 2 kJ/mol, ΔE = 19 ± 2 kJ/mol
- N=C1ON[C]C1(F)F: activation energy 323 ± 2 kJ/mol, ΔE = 146 ± 2 kJ/mol
- FNc1oncc1F: activation energy 342 ± 9 kJ/mol, ΔE = 195 ± 2 kJ/mol
- [C-]#[N+]OC(=N)C(F)F: activation energy 380 ± 2 kJ/mol, ΔE = 171 ± 2 kJ/mol
- N#CO/N=C\C(F)F: activation energy 449 ± 2 kJ/mol, ΔE = 88 ± 2 kJ/mol

---

C1=CC2(CN2)O1.C=NC(C)O
- C[C@H](O)N1CNCC2=C[C@H]1O2: activation energy 178 ± 4 kJ/mol, ΔE = -101 ± 3 kJ/mol

---

CC1(F)C(=O)O[N+]1=O
- CC1(C(=O)F)O[N+]1=O: activation energy 191 ± 2 kJ/mol, ΔE = 84 ± 2 kJ/mol
- C[N+](=O)C1(F)OC1=O: activation energy 314 ± 3 kJ/mol, ΔE = 11 ± 2 kJ/mol
- CO[N+](=O)C(F)=C=O: activation energy 331 ± 2 kJ/mol, ΔE = 60 ± 2 kJ/mol
- C=C[N+](=O)F.O=C=O: activation energy 397 ± 2 kJ/mol, ΔE = -74 ± 2 kJ/mol

---

C=C(C)CC(=C)C1=CN1
- C=C(C)CC1=C(C=N)C1: activation energy 117 ± 3 kJ/mol, ΔE = -93 ± 3 kJ/mol
- C=C1C[C@H](C)C[C@H]2N=C12: activation energy 126 ± 3 kJ/mol, ΔE = -166 ± 3 kJ/mol